Computed reactions, easiest found (gas phase, no zero-point energy; products apart; closed-shell steps only; machine-learned potential)

From COC[C@@H]1OC(F)=N[C@H]1F
  COCc1cnc(F)o1.F   barrier 59 ± 1 kcal/mol; reaction energy 7 ± 1 kcal/mol
  COCC(F)/C=N\C(=O)F   barrier 59 ± 1 kcal/mol; reaction energy 2 ± 1 kcal/mol
  COCC/C(F)=N\C(=O)F   barrier 62 ± 1 kcal/mol; reaction energy -10 ± 1 kcal/mol
  C=C1OC(F)=NC1F.CO   barrier 72 ± 1 kcal/mol; reaction energy 18 ± 1 kcal/mol
  CO/C=C/C(F)NC(=O)F   barrier 74 ± 1 kcal/mol; reaction energy -15 ± 1 kcal/mol

* * *

From C=CC(C)(N)C(=O)C(C)(C)N
  C=CC(=C)C(=O)C(C)(C)N.N   barrier 69 ± 1 kcal/mol; reaction energy 15 ± 1 kcal/mol
  C#C.C/C(N)=C(\O)C(C)(C)N   barrier 71 ± 1 kcal/mol; reaction energy 49 ± 1 kcal/mol
  C[C@@H]1N[C@]1(C)C(=O)C(C)(C)N   barrier 82 ± 2 kcal/mol; reaction energy 6 ± 1 kcal/mol

* * *

From CCC(CC)[C@@H](N)[C@H](C)O
  C/C=C(\N)C(CC)CC.O   barrier 72 ± 1 kcal/mol; reaction energy 4 ± 1 kcal/mol
  CC=O.CCC(CC)CN   barrier 90 ± 1 kcal/mol; reaction energy 13 ± 1 kcal/mol
  C.C=C(CC)[C@@H](N)[C@H](C)O   barrier 96 ± 2 kcal/mol; reaction energy 15 ± 1 kcal/mol
  CC(O)C=N.CCCCC   barrier 103 ± 1 kcal/mol; reaction energy 13 ± 1 kcal/mol
  C/C(O)=C\N.CCCCC   barrier 115 ± 1 kcal/mol; reaction energy 17 ± 1 kcal/mol

* * *

From C[C@@]1(NO)CCCC[C@@H]1O
  C=C1CCCCC1O.NO   barrier 71 ± 1 kcal/mol; reaction energy 24 ± 1 kcal/mol
  C[C@@]1(O)CCCC[C@H](O)N1   barrier 78 ± 1 kcal/mol; reaction energy -32 ± 1 kcal/mol
  CCCCC(C)(C=O)NO   barrier 90 ± 1 kcal/mol; reaction energy 15 ± 1 kcal/mol
  CO.N=C1CCCCC1O   barrier 92 ± 2 kcal/mol; reaction energy -13 ± 1 kcal/mol
  CC(CCCCC=O)NO   barrier 95 ± 1 kcal/mol; reaction energy 15 ± 1 kcal/mol
  C.O/N=C1\CCCCC1O   barrier 96 ± 1 kcal/mol; reaction energy 6 ± 1 kcal/mol
  CCCCC(O)/C(C)=N/O   barrier 101 ± 1 kcal/mol; reaction energy 8 ± 1 kcal/mol

* * *

From C=C(C)CC#CCC(=C)O
  C=C=CCC(=C)C.C=C=O   barrier 50 ± 1 kcal/mol; reaction energy 18 ± 1 kcal/mol
  C=C(O)C=C=C1CC1(C)C   barrier 55 ± 1 kcal/mol; reaction energy 10 ± 1 kcal/mol
  C=C(C)CC#CCC(C)=O   barrier 60 ± 1 kcal/mol; reaction energy -11 ± 1 kcal/mol
  C#CC.C=C=CCC(=C)O   barrier 74 ± 1 kcal/mol; reaction energy 38 ± 1 kcal/mol
  C=C(C)CC1=CC1C(=C)O   barrier 76 ± 1 kcal/mol; reaction energy 16 ± 1 kcal/mol

* * *

From CCC#CC1=C=CC=NC1
  C=N/C=C\C#CC#CCC   barrier 21 ± 1 kcal/mol; reaction energy -10 ± 1 kcal/mol